Easiest reactions found, calculated (gas phase, electronic energies; reactants and products apart; closed-shell steps only; machine-learned potential, ±0.8 kcal/mol)

CC(=O)O.ClCCc1cccs1
→ CC(=O)OC1(CCCl)CC=CS1: Ea = 41.0 kcal/mol, reaction energy 6.8 kcal/mol
→ CC(=O)OC1CC=C(CCCl)S1: Ea = 43.7 kcal/mol, reaction energy 4.5 kcal/mol
→ CC(=O)O[C@@H]1C=CS[C@H]1CCCl: Ea = 43.8 kcal/mol, reaction energy 4.5 kcal/mol
→ C[C@@H](O)O[C@H]1C=CS/C1=C/CCl: Ea = 70.5 kcal/mol, reaction energy 32.9 kcal/mol

C/C(=C\O)CS.C=N/C(F)=C/N
→ C=N[C@@H](F)[C@H](N)[C@@](C)(C=O)CS: Ea = 28.4 kcal/mol, reaction energy -24.9 kcal/mol
→ C=N[C@@](F)(C=N)[C@H](O)[C@@H](C)CS: Ea = 37.0 kcal/mol, reaction energy -19.9 kcal/mol

CC(=O)C#CON
→ CC(O)=C=C1NO1: Ea = 47.5 kcal/mol, reaction energy 9.5 kcal/mol

CC(C)(C)[SH+]Cc1ccncc1
→ CC(C)(C)SCC1=CC=[N+]=CC1: Ea = 30.0 kcal/mol, reaction energy 24.7 kcal/mol

FC(F)(F)CC(Cl)c1cccs1
→ FC(F)(F)C/C=C1/SC=CC1Cl: Ea = 47.9 kcal/mol, reaction energy 16.4 kcal/mol
→ F.FC(F)=CC(Cl)c1cccs1: Ea = 77.9 kcal/mol, reaction energy 31.6 kcal/mol
→ FC(F)(F)[C@@H]1[C@@H](Cl)[C@@]12C=CCS2: Ea = 87.2 kcal/mol, reaction energy 30.9 kcal/mol
→ FC(F)(F)[C@@H]1[C@H](Cl)[C@@]12C=CCS2: Ea = 91.4 kcal/mol, reaction energy 34.8 kcal/mol
→ FC(F)(F)C/C(Cl)=C1/C=CCS1: Ea = 94.6 kcal/mol, reaction energy 13.0 kcal/mol
→ FC(F)(F)CC(Cl)=C=C/C=C\S: Ea = 96.5 kcal/mol, reaction energy 49.3 kcal/mol

OCCCC(Cl)CF
→ Cl.OCC/C=C\CF: Ea = 58.9 kcal/mol, reaction energy 21.0 kcal/mol
→ Cl.OCC/C=C/CF: Ea = 59.9 kcal/mol, reaction energy 19.1 kcal/mol
→ OCCCC(F)CCl: Ea = 59.9 kcal/mol, reaction energy -0.7 kcal/mol
→ Cl.OCCC/C=C/F: Ea = 62.6 kcal/mol, reaction energy 19.9 kcal/mol
→ C=C(Cl)CCCO.F: Ea = 66.0 kcal/mol, reaction energy 11.1 kcal/mol
→ C=CCC(Cl)CF.O: Ea = 71.4 kcal/mol, reaction energy 12.7 kcal/mol
→ C=O.CCC(Cl)CF: Ea = 94.6 kcal/mol, reaction energy 17.6 kcal/mol
→ C[C@@H](O)C[C@@H](Cl)CF: Ea = 100.7 kcal/mol, reaction energy -2.9 kcal/mol